Calculated reactions, lowest barriers found (gas phase, no zero-point energy; products apart; ±0.7 kcal/mol)

Start: O=COC([SiH3])C(=C=S)CO
  O=COC(=S)/C(=C/[SiH3])CO   Ea = 29.0 kcal/mol; ΔE -8.1 kcal/mol  ([3,3] sigmatropic shift)
  C=O.O=COC([SiH3])C#CS   Ea = 47.3 kcal/mol; ΔE 34.4 kcal/mol  (loss of formaldehyde)
  O=C1OC([SiH3])C(CO)=C1S   Ea = 49.5 kcal/mol; ΔE -29.5 kcal/mol
  O/C=C1/C(=S)[C@@H](O)O[C@@H]1[SiH3]   Ea = 68.0 kcal/mol; ΔE -6.1 kcal/mol
  O=CO[C@@H]([SiH3])[C@H]1COC1=S   Ea = 77.2 kcal/mol; ΔE -8.7 kcal/mol